Calculated start, saddle point and product (gas phase, electronic energies; from a machine-learned potential, ±2 kJ/mol)

C/C(O)=C/C(C)(N)F → CC(=O)/C=C(\C)N.F (loss of hydrogen fluoride)

Start (Å)
C 1.140 -2.423 -0.774
C 0.643 -1.019 -0.742
O 0.565 -0.493 -1.988
C 0.315 -0.373 0.387
C -0.261 1.007 0.477
C -1.763 1.057 0.301
N 0.126 1.621 1.687
F 0.258 1.769 -0.648
H 1.214 -2.833 0.229
H 2.118 -2.458 -1.252
H 0.464 -3.040 -1.365
H 0.396 0.454 -1.902
H 0.416 -0.898 1.325
H -2.113 2.087 0.365
H -2.240 0.467 1.080
H -2.034 0.648 -0.669
H -0.235 2.561 1.761
H 1.128 1.626 1.799

Saddle point (Å), 53 kJ/mol above the start
C 0.507 -2.689 -0.394
C 0.245 -1.223 -0.489
O 0.003 -0.779 -1.693
C 0.306 -0.398 0.599
C -0.108 0.978 0.548
C -1.464 1.370 0.056
N 0.482 1.831 1.372
F 0.637 1.461 -1.309
H 0.719 -2.993 0.627
H 1.341 -2.955 -1.041
H -0.370 -3.227 -0.752
H 0.251 0.268 -1.671
H 0.733 -0.763 1.523
H -1.473 2.407 -0.267
H -2.162 1.231 0.884
H -1.766 0.736 -0.768
H 0.197 2.794 1.364
H 1.411 1.630 1.693

Product (Å), -25 kJ/mol from the start
C 0.764 -2.582 -0.531
C 0.245 -1.165 -0.547
O -0.282 -0.755 -1.589
C 0.414 -0.391 0.653
C -0.222 0.788 0.933
C -1.248 1.443 0.067
N 0.019 1.431 2.101
F 0.178 1.507 -2.710
H 1.069 -2.910 0.458
H 1.614 -2.646 -1.211
H -0.012 -3.238 -0.917
H -0.027 0.676 -2.311
H 1.063 -0.806 1.413
H -0.762 2.104 -0.651
H -1.930 2.027 0.682
H -1.805 0.707 -0.502
H -0.381 2.334 2.262
H 0.787 1.152 2.682

Bond lengths, start to saddle to product (Å; atoms in order): O3–H12 0.97, 1.08, 1.62; C5–F8 1.46, 2.06, 3.74; F8–H12 1.82, 1.30, 0.94


N[C@@]12OC[C@@H]1O[C@H]2Cl → Cl.N=C1[C@H]2OC[C@@H]1O2 (loss of hydrogen chloride)

Start (Å)
N 0.769 -1.520 -0.807
C 0.277 -0.446 -0.063
O 1.328 0.325 0.531
C 0.700 1.586 0.172
C -0.511 0.867 -0.384
O -1.454 0.545 0.661
C -0.853 -0.700 0.944
Cl -1.929 -2.067 0.531
H 0.045 -2.150 -1.114
H 1.366 -1.233 -1.568
H 1.303 2.111 -0.569
H 0.507 2.213 1.039
H -0.987 1.168 -1.312
H -0.569 -0.825 1.985

Saddle point (Å), 205 kJ/mol above the start
N 0.509 -1.404 -1.042
C 0.116 -0.425 -0.292
O 1.114 0.426 0.994
C 0.754 1.625 0.315
C -0.423 1.026 -0.413
O -1.355 0.662 0.676
C -0.618 -0.412 0.947
Cl -1.529 -2.884 0.376
H 0.095 -2.314 -0.734
H 0.878 -1.247 -1.962
H 1.541 1.914 -0.382
H 0.507 2.443 0.990
H -0.919 1.454 -1.274
H -0.679 -0.991 1.848

Product (Å), +36 kJ/mol from the start
N 0.004 -1.273 -1.337
C -0.106 -0.319 -0.524
O 0.728 0.567 1.436
C 0.814 1.623 0.446
C -0.338 1.188 -0.455
O -1.339 0.835 0.560
C -0.375 -0.171 0.957
Cl -0.339 -3.810 0.449
H -0.152 -2.877 -0.447
H 0.078 -0.963 -2.302
H 1.787 1.605 -0.042
H 0.632 2.582 0.923
H -0.690 1.812 -1.266
H -0.712 -0.929 1.649

Changing bonds at start, saddle and product (Å; atoms numbered as listed): N1–H9 1.01, 1.05, 1.84; C2–O3 1.43, 1.84, 2.31; C7–Cl8 1.79, 2.69, 3.67; O3–C7 2.44, 1.93, 1.41; Cl8–H9 2.57, 2.05, 1.31